Calculated reactions and barriers (gas phase, no zero-point energy; reactants and products apart; from a machine-learned potential)

F[B:3](F)[F:4].N#C/C=C/[C:1]#[N:2] → N#C/C=C/[C:1](=[N:2]/[B:3](F)F)[F:4] (two become one): broken B3–F4; formed C1–F4, N2–B3; reaction energy 11.1 ± 0.7 kcal/mol, barrier 36.1 ± 0.7 kcal/mol

C(/[CH:1]=C/C#[N:3])#[N:2].F[B:4](F)F → F[B-:4](F)(F)[N:2]=C=[C:1]=CC#[NH+:3] (addition): broken C1–H5; formed N2–B4, N3–H5; reaction energy 58.9 ± 0.7 kcal/mol, barrier 95.6 ± 0.7 kcal/mol

FC(F)(F)/C=C\[C:1]#[N:2].F[B:3](F)[F:4] → FC(F)(F)/C=C\[C:1](=[N:2]\[B:3](F)F)[F:4] (two become one): broken B3–F4; formed C1–F4, N2–B3; reaction energy 14.2 ± 0.9 kcal/mol, barrier 37.0 ± 0.8 kcal/mol

FC(F)(F)/[CH:1]=C\C#[N:2].F[B:3](F)[F:4] → FC(F)(F)[CH:1](C=C=[N:2][B:3](F)F)[F:4] (two become one): broken B3–F4; formed C1–F4, N2–B3; reaction energy 24.5 ± 0.8 kcal/mol, barrier 57.3 ± 0.8 kcal/mol

F[B:2](F)[F:3].N#C/[CH:1]=C\C(F)(F)F → N#C/[C:1](=C\C(F)(F)F)[B:2](F)F.[FH:3] (exchange): broken C1–H4, B2–F3; formed C1–B2, H4–F3; reaction energy 30.8 ± 0.9 kcal/mol, barrier 61.0 ± 0.9 kcal/mol

FC(F)(F)/C=[CH:1]\C#[N:2].F[B:3](F)F → FC(F)(F)C=[C:1]=C=[NH+:2][B-:3](F)(F)F (addition): broken C1–H4; formed N2–H4, N2–B3; reaction energy 27.1 ± 0.8 kcal/mol, barrier 101.1 ± 0.8 kcal/mol

F[B:3](F)[F:4].N#C[CH:2]=[CH2:1] → N#C[CH:2]([CH2:1][F:4])[B:3](F)F (two become one): broken B3–F4; formed C1–F4, C2–B3; reaction energy 22.2 ± 0.6 kcal/mol, barrier 42.3 ± 0.6 kcal/mol

F[B:3](F)[F:4].N#C[CH:2]=[CH2:1] → N#C[CH:2]([CH2:1][B:3](F)F)[F:4] (two become one): broken B3–F4; formed C1–B3, C2–F4; reaction energy 22.5 ± 0.6 kcal/mol, barrier 46.9 ± 0.6 kcal/mol

C=[CH:1]C#N.F[B:2](F)[F:3] → C=[C:1](C#N)[B:2](F)F.[FH:3] (exchange): broken C1–H4, B2–F3; formed C1–B2, H4–F3; reaction energy 29.3 ± 0.6 kcal/mol, barrier 58.2 ± 0.6 kcal/mol

F[B:5](F)F.[CH2:1]=[CH:2][C:3]#[N:4] → F[B-:5](F)(F)[C:3]1=[N+:4]2[CH2:1][CH:2]12 (two become one): formed C1–N4, C2–N4, C3–B5; reaction energy 69.0 ± 0.6 kcal/mol, barrier 89.4 ± 0.6 kcal/mol

F[B:5](F)[F:6].[CH2:1]=[CH:2][C:3]#[N:4] → F[B:5](F)[CH2:1][CH:2]1[C:3]([F:6])=[N:4]1 (two become one): broken B5–F6; formed C1–B5, C2–N4, C3–F6; reaction energy 60.8 ± 0.6 kcal/mol, barrier 92.3 ± 0.7 kcal/mol

F/C=C/[C:1]#[N:2].F[B:3](F)[F:4] → F/C=C/[C:1](=[N:2]/[B:3](F)F)[F:4] (two become one): broken B3–F4; formed C1–F4, N2–B3; reaction energy 10.6 ± 0.6 kcal/mol, barrier 32.9 ± 0.6 kcal/mol

F[B:3](F)[F:4].N#C/[CH:2]=[CH:1]/F → N#C[CH:2]([CH:1](F)[F:4])[B:3](F)F (two become one): broken B3–F4; formed C1–F4, C2–B3; reaction energy 15.1 ± 0.6 kcal/mol, barrier 38.2 ± 0.6 kcal/mol

F/[CH:1]=C/C#[N:2].F[B:3](F)[F:4] → F[CH:1](C=C=[N:2][B:3](F)F)[F:4] (two become one): broken B3–F4; formed C1–F4, N2–B3; reaction energy 20.3 ± 0.6 kcal/mol, barrier 52.1 ± 0.6 kcal/mol

F[B:3](F)[F:4].N#C/[CH:2]=[CH:1]/F → N#C[C@@H:2]([C@H:1](F)[B:3](F)F)[F:4] (two become one): broken B3–F4; formed C1–B3, C2–F4; reaction energy 30.8 ± 0.6 kcal/mol, barrier 57.0 ± 0.6 kcal/mol

F[B:3](F)[F:4].N#CC/C=C\[C:1]#[N:2] → N#CC/C=C\[C:1](=[N:2]\[B:3](F)F)[F:4] (two become one): broken B3–F4; formed C1–F4, N2–B3; reaction energy 13.6 ± 0.8 kcal/mol, barrier 36.4 ± 0.8 kcal/mol

F[B:3](F)[F:4].N#CC/[CH:1]=[CH:2]\C#N → N#CC[C@H:1]([C@H:2](C#N)[F:4])[B:3](F)F (two become one): broken B3–F4; formed C1–B3, C2–F4; reaction energy 27.6 ± 0.8 kcal/mol, barrier 49.3 ± 0.8 kcal/mol

F[B:4](F)F.N#C/C=C\[CH2:1][C:2]#[N:3] → N#C/C=C\[CH:1]1[CH:2]=[N+:3]1[B-:4](F)(F)F (two become one): broken C1–H5; formed C1–N3, C2–H5, N3–B4; reaction energy 31.7 ± 0.8 kcal/mol, barrier 74.0 ± 2.2 kcal/mol

C(=C/[C:1]#[N:2])/C[C:3]#[N:4].F[B:5](F)[F:6] → F[B:5](F)/[N:2]=[C:1]1/C=CC[C:3]([F:6])=[N:4]1 (two become one): broken B5–F6; formed C1–N4, N2–B5, C3–F6; reaction energy 4.2 ± 0.8 kcal/mol, barrier 82.3 ± 0.8 kcal/mol

C1=[CH:3]C[CH:4]=C1.O=C(O)/C=C\[C:1]#[N:2] → O=C(O)/C=C\[C:1]1=[N:2][C@H:4]2C=C[C@@H:3]1C2 ([4+2] cycloaddition): formed C1–C3, N2–C4; reaction energy -6.6 ± 0.8 kcal/mol, barrier 25.3 ± 0.8 kcal/mol

C1=C[CH:4]=[CH:3]C1.N#C/C=C\C(=[O:1])[OH:2] → N#C/C=C\C([O:1][CH:4]1C=CC[CH2:3]1)=[O:2] (addition): broken O2–H5; formed O1–C4, H5–C3; reaction energy -13.1 ± 0.8 kcal/mol, barrier 26.4 ± 0.9 kcal/mol

C1=[CH:3]C[CH:4]=C1.N#C/C=C\[C:1](O)=[O:2] → N#C/C=C\[C@:1]1(O)[O:2][C@@H:3]2C=C[C@H:4]1C2 ([4+2] cycloaddition): formed C1–C4, O2–C3; reaction energy 3.8 ± 0.8 kcal/mol, barrier 31.7 ± 0.8 kcal/mol

C1=C[CH:3]=[CH:4]C1.O=C(O)/[CH:1]=C\C#[N:2] → O=C(O)[C@H:1]1C=C=[N:2][C@H:4]2CC=C[C@@H:3]12 ([4+2] cycloaddition): formed C1–C3, N2–C4; reaction energy 14.9 ± 0.8 kcal/mol, barrier 40.8 ± 0.9 kcal/mol

C1=C[CH:4]=[CH:3]C1.O=C(O)/C=[CH:1]\C#[N:2] → O=C(O)C=[C:1]=C=[N:2][CH:4]1C=CC[CH2:3]1 (addition): broken C1–H5; formed N2–C4, H5–C3; reaction energy 20.3 ± 0.8 kcal/mol, barrier 46.5 ± 0.9 kcal/mol